Computed barriers for different R in [R]CC(=O)F with borohydride (gas phase, no zero-point energy; relative to the pair in contact; lowest routes found; from a machine-learned potential, ±0.6 kcal/mol)

R = vinyl: C=CCC(=O)F.[BH4-] → C=CCC=O.[BH3-]F

barrier, kcal/mol
C=CCC(=O)F.[BH4-] → C=CCC=O.[BH3-]F: 25.0
Cc1ccc(CC(=O)F)cc1.[BH4-] → Cc1ccc(CC=O)cc1.[BH3-]F: 26.1
O=C(F)Cc1ccncc1.[BH4-] → O=CCc1ccncc1.[BH3-]F: 24.6
N#CCCC(=O)F.[BH4-] → N#CCCC=O.[BH3-]F: 23.4
O=C(F)CC(F)(F)F.[BH4-] → O=CCC(F)(F)F.[BH3-]F: 21.7